Substituent effects on [R]C=C[N+](=O)[O-] ([1,3] hydrogen shift), calculated (gas phase, electronic energies; closed-shell steps only; lowest routes found; ±0.5 kcal/mol)

R = cyano: N#C/C=C/[N+](=O)[O-] → N#CC=C=[N+]([O-])O

| R | barrier (kcal/mol) | reaction energy (kcal/mol) |
|---|---|---|
| cyano | 62 | +39 |
| bromo | 62 | +37 |
| trifluoromethyl | 63 | +38 |
| ethynyl | 63 | +40 |
| H | 64 | +39 |
| trimethylsilyl | 65 | +36 |